Calculated reaction path (gas phase, electronic energies; ±0.6 kcal/mol)

O=C1CN=C(F)C1=S → C=N/C(F)=C1/SC1=O ([1,5] shift of a group)

10
reactant, positions in Å
O -1.726 0.136 1.484
C -0.829 0.084 0.689
C -0.868 0.446 -0.789
N 0.478 0.208 -1.315
C 1.212 -0.212 -0.371
F 2.478 -0.506 -0.556
C 0.598 -0.360 0.953
S 1.246 -0.860 2.336
H -1.593 -0.169 -1.322
H -1.145 1.489 -0.930

10
transition state, 41.8 kcal/mol above the reactant
O -1.885 -0.652 1.349
C -0.844 -0.356 0.958
C -0.748 0.725 -1.096
N 0.302 -0.026 -1.383
C 1.088 -0.262 -0.354
F 2.337 -0.590 -0.570
C 0.582 -0.351 0.960
S 1.306 -0.456 2.457
H -1.619 0.664 -1.734
H -0.667 1.562 -0.411

10
product, +30.9 kcal/mol relative to the reactant
O -1.679 -0.310 1.897
C -0.514 -0.365 1.701
C -0.796 0.628 -1.444
N 0.278 -0.057 -1.516
C 1.047 -0.201 -0.384
F 2.343 -0.329 -0.638
C 0.610 -0.299 0.877
S 1.096 -0.650 2.548
H -1.433 0.674 -2.317
H -1.099 1.166 -0.546

Changing bonds at start, saddle and product (Å; atoms numbered as listed): C2–C3 1.52, 2.32, 3.31; C2–S8 2.81, 2.62, 1.84


C=CC(C#CBr)CC → C=C.C=CC=C=CBr (loss of ethylene)

17
reactant, positions in Å
C 1.263 -2.257 -0.462
C 0.691 -1.064 -0.617
C 0.466 -0.101 0.519
C 1.025 1.216 0.194
C 1.452 2.309 -0.091
Br 2.100 3.927 -0.510
C -1.026 0.020 0.889
C -1.899 0.564 -0.232
H 1.623 -2.584 0.505
H 1.388 -2.934 -1.295
H 0.349 -0.749 -1.595
H 0.996 -0.486 1.394
H -1.104 0.669 1.763
H -1.371 -0.971 1.188
H -2.927 0.681 0.106
H -1.539 1.537 -0.564
H -1.908 -0.106 -1.091

17
transition state, 53.9 kcal/mol above the reactant
C 1.315 -2.563 0.121
C 1.083 -1.343 -0.366
C 0.771 -0.171 0.474
C 1.112 1.084 0.018
C 0.573 2.130 -0.455
Br 1.021 3.798 -1.093
C -1.295 -0.088 0.447
C -1.833 1.070 -0.144
H 1.317 -2.751 1.187
H 1.517 -3.398 -0.533
H 1.094 -1.171 -1.437
H 0.881 -0.345 1.541
H -1.375 -0.190 1.520
H -1.353 -1.019 -0.099
H -2.327 1.794 0.492
H -0.692 1.838 -0.421
H -2.229 0.996 -1.149

17
product, +14.7 kcal/mol relative to the reactant
C 2.178 -2.536 0.170
C 1.727 -1.369 -0.303
C 1.456 -0.222 0.552
C 0.999 0.926 0.103
C 0.530 2.049 -0.351
Br 1.670 3.459 -0.917
C -2.312 0.003 0.303
C -3.149 0.903 -0.206
H 2.364 -2.677 1.227
H 2.370 -3.370 -0.486
H 1.546 -1.241 -1.363
H 1.640 -0.333 1.616
H -2.037 0.013 1.349
H -1.871 -0.772 -0.309
H -3.588 1.676 0.411
H -0.521 2.271 -0.446
H -3.423 0.892 -1.251

Changing bonds at start, saddle and product (Å; atoms numbered as listed): C3–C7 1.54, 2.07, 3.78; C8–H16 1.09, 1.40, 2.97; C5–H16 3.13, 1.30, 1.08


C#C[C@@H](O)C1=C=CCC[C@@H]1F → C#C[C@H]1O[C@@]12C=CCC[C@@H]2F

20
reactant, positions in Å
C 1.559 2.820 2.142
C 1.549 1.816 1.476
C 1.517 0.565 0.700
O 2.273 -0.456 1.313
C 0.094 0.142 0.455
C -0.492 -0.958 0.911
C -1.348 -1.780 0.322
C -1.309 -1.763 -1.202
C -0.747 -0.426 -1.734
C -0.721 0.705 -0.682
F -0.119 1.816 -1.249
H 1.577 3.709 2.722
H 1.991 0.749 -0.265
H 1.851 -0.670 2.150
H -2.135 -2.321 0.829
H -2.343 -1.882 -1.534
H -0.751 -2.601 -1.617
H 0.284 -0.547 -2.070
H -1.330 -0.090 -2.591
H -1.722 0.994 -0.367

20
transition state, 30.2 kcal/mol above the reactant
C 1.397 2.967 2.194
C 1.468 1.940 1.567
C 1.560 0.674 0.821
O 2.061 -0.395 1.524
C 0.207 0.220 0.330
C -0.111 -0.980 0.903
C -0.979 -1.851 0.332
C -1.355 -1.694 -1.117
C -0.711 -0.474 -1.782
C -0.613 0.703 -0.808
F -0.021 1.780 -1.437
H 1.347 3.869 2.752
H 2.163 0.846 -0.086
H 0.857 -1.066 1.683
H -1.437 -2.660 0.887
H -2.446 -1.594 -1.138
H -1.130 -2.601 -1.680
H 0.304 -0.711 -2.104
H -1.279 -0.170 -2.660
H -1.604 1.017 -0.469

20
product, -33.4 kcal/mol relative to the reactant
C 1.246 2.079 3.193
C 1.227 1.818 2.018
C 1.185 1.535 0.604
O 1.865 0.356 0.153
C 0.436 0.388 0.068
C -0.278 -0.566 0.944
C -1.080 -1.507 0.435
C -1.328 -1.682 -1.037
C -0.308 -0.926 -1.886
C -0.141 0.466 -1.325
F 0.681 1.226 -2.138
H 1.277 2.311 4.228
H 1.319 2.388 -0.050
H -0.108 -0.487 2.008
H -1.588 -2.185 1.109
H -2.338 -1.331 -1.269
H -1.313 -2.742 -1.287
H 0.660 -1.428 -1.857
H -0.632 -0.868 -2.924
H -1.107 0.976 -1.276

Bond lengths, start to saddle to product (Å; atoms in order): O4–H14 0.96, 1.39, 2.84; O4–C5 2.42, 2.29, 1.43; C6–H14 2.66, 1.25, 1.08